Isomers by computed energy, kJ/mol (gas phase, no zero-point energy; best shapes found; from a machine-learned potential, ±3 kJ/mol)

isomer,energy
COC1(F)CC(=S)OC1(C)C,0
CO[C@]1(F)CC(=S)OC[C@H]1C,28
COC1(F)C=C(O)SC1(C)C,32
C=C(C)C(F)(CC(=O)S)OC,47
C=C(C)C(F)(CC(O)=S)OC,57
C=C(C)C(F)(/C=C(\O)S)OC,108
C=C(O)SC/C(C)=C(/F)OC,130

isomer,energy
O[C@H]1CCC[C@H]1Br,0
O[C@H]1CC[C@@H](Br)C1,1
CC(Br)CCC=O,18
CCC(Br)CC=O,26

isomer,energy
CC1(CCl)C(=O)OC/C1=C\Cl,0
O=C1CC1(CCl)/C(=C/Cl)CO,218
O=C1C[C@]1(CCl)[C@]1(CCl)CO1,258

isomer,energy
C/C=C(/F)CC=C=N,0
C/C=C(/F)CC#CN,51
C=CC1(F)C/C1=C\N,58
CCC1(F)CC1=C=N,66